Isomers by computed energy, kcal/mol (gas phase, electronic energies; best shapes found; ±0.5 kcal/mol)

isomer,energy
BrC1=NN=COC1,0
C=N/N=C(/Br)C=O,9
BrC1=COCN=N1,12
Br[C@H]1[C@@H]2OC=NN12,16
BrC1=COC=[NH+][N-]1,30

isomer,energy
C[Si](C)(C)/C=C/C=O,0
C[Si](C)(C)C#CCO,17
C[Si](C)(C)C1=COC1,24
C[Si](C)(C)/C=C1\CO1,27
C[Si](C)(C)C1=C(O)C1,35

isomer,energy
CC(C)(NC(=O)CN)C(=O)Cl,0
CC1(C)N=C(CN)OC1(O)Cl,13
CC(C)(/N=C(\O)CN)C(=O)Cl,18

isomer,energy
OCN1CCOC1,0
ON1CCOCC1,27
C=CN(O)CCO,39
CCOCCN=O,47

isomer,energy
NC/N=C(\O)SBr,0
NCN(Br)C(=O)S,10
NCN(Br)C(O)=S,12
OC1(S)NCN1Br,37

isomer,energy
C=C1CC(C)OC1(C)C,0
C=C1C(C)(C)OC1(C)C,15
C#CC(C)(C)OC(C)C,34